Calculated relative energies of isomers, kcal/mol (gas phase, electronic energies; best shapes found; machine-learned potential, ±0.8 kcal/mol)

Cl/C=C/C1OC2=CC=CC=C21  0.0
ClC=C=COc1ccccc1  4.8
C#C[C@@H](Cl)[C@@H]1C=CC=CC1=O  13.1
Cl[C@@H]1C2=COC3=C[C@@H]1C=C[C@H]32  66.5

CC(C)C(=O)S  0.0
CCC(=S)OC  13.4
C/C=C(/S)OC  30.6